Computed reactions and their energies (electronic energies, gas phase; products apart; ±2 kJ/mol)

{"reactant": "C[C@H](C[C@H](O)Cl)C1=C[C@H]1O", "reactions_kj_mol": [{"product": "C[C@@H]1C[C@@H](Cl)OC12C=C2.O", "reaction_energy": 24, "type": "loss of water"}, {"product": "C[C@H](CC=O)C1=C[C@H]1O.Cl", "reaction_energy": 60, "type": "loss of hydrogen chloride"}, {"product": "C=C(C=O)[C@H](C)C[C@H](O)Cl", "reaction_energy": -148}, {"product": "C[C@@H](/C=C/C=O)C[C@H](O)Cl", "reaction_energy": -148}, {"product": "C[C@@H]1C[C@@H](Cl)O[C@]12C[C@H]2O", "reaction_energy": -103}]}

{"reactant": "CC(O)(S)C(=O)O", "reactions_kj_mol": [{"product": "CC1(O)SC1(O)O", "reaction_energy": 93}, {"product": "CC(=S)C(=O)O.O", "reaction_energy": 54, "type": "loss of water"}, {"product": "CC1(O)SC1=O.O", "reaction_energy": 136, "type": "loss of water"}, {"product": "CC(=O)C(=O)O.S", "reaction_energy": 45, "type": "loss of hydrogen sulfide"}, {"product": "CC(=O)S.O.[C-]#[O+]", "reaction_energy": 74}]}

{"reactant": "C#CC(O)C(=S)CC", "reactions_kj_mol": [{"product": "CCc1sccc1O", "reaction_energy": -215}, {"product": "C#C/C(O)=C(\\S)CC", "reaction_energy": -13, "type": "[1,3] hydrogen shift"}, {"product": "C#CC(O)/C(S)=C\\C", "reaction_energy": 15, "type": "[1,3] hydrogen shift"}, {"product": "CCC1=CC(=S)C1O", "reaction_energy": -65}, {"product": "C=C1OC1C(=S)CC", "reaction_energy": 9}, {"product": "C#CC=O.CCC=S", "reaction_energy": 84}]}

{"reactant": "C=C1SCN2CC12CC", "reactions_kj_mol": [{"product": "C=NC/C(CC)=C1/CS1", "reaction_energy": 65}, {"product": "CCC1=C(C)SC=NC1", "reaction_energy": -77}, {"product": "C=C1SC=NC1(C)CC", "reaction_energy": -91}, {"product": "C=C1SCNC/C1=C\\C", "reaction_energy": -24}, {"product": "CC[C@]12[C@@H]3N1CS[C@@]32C", "reaction_energy": 95}, {"product": "C#CC1(CC)CN1CS", "reaction_energy": 152}]}